Computed reactant, transition state and product (gas phase, electronic energies; from a machine-learned potential, ±3 kJ/mol)

CC[C@H](N)[C@H](N)CC(C)=O → CC[C@@H]1N[C@](C)(O)C[C@H]1N

Start (Å)
C 0.12 -0.96 -3.16
C -0.63 -1.04 -1.84
C -0.16 -0.02 -0.80
N 1.27 -0.10 -0.48
C -0.96 -0.14 0.50
N -2.36 0.20 0.24
C -0.41 0.82 1.55
C 0.85 0.31 2.23
C 1.86 1.36 2.61
O 1.00 -0.86 2.50
H 0.07 0.04 -3.57
H 1.17 -1.23 -3.04
H -0.31 -1.65 -3.89
H -1.70 -0.88 -2.04
H -0.54 -2.05 -1.41
H -0.35 0.98 -1.19
H 1.49 -1.01 -0.10
H 1.82 0.01 -1.32
H -0.83 -1.16 0.89
H -2.79 -0.51 -0.34
H -2.87 0.20 1.11
H -1.16 0.94 2.35
H -0.25 1.80 1.12
H 2.67 0.91 3.18
H 1.38 2.14 3.20
H 2.24 1.81 1.70

Saddle point (Å), 135 kJ/mol above the start
C 0.55 -1.09 -2.83
C -0.47 -1.14 -1.70
C -0.27 -0.06 -0.66
N 1.02 -0.18 0.04
C -1.28 -0.07 0.49
N -2.55 0.49 0.06
C -0.59 0.79 1.55
C 0.86 0.31 1.53
C 1.88 1.37 1.89
O 1.07 -0.91 2.10
H 0.53 -0.12 -3.33
H 1.56 -1.25 -2.46
H 0.35 -1.85 -3.57
H -1.48 -1.03 -2.11
H -0.43 -2.11 -1.20
H -0.32 0.93 -1.13
H 1.20 -1.13 0.74
H 1.82 0.19 -0.46
H -1.36 -1.09 0.87
H -3.08 -0.19 -0.47
H -3.12 0.72 0.87
H -1.01 0.64 2.55
H -0.68 1.84 1.26
H 2.89 0.97 1.76
H 1.76 1.62 2.94
H 1.76 2.28 1.30

Product (Å), -17 kJ/mol from the start
C 0.53 -0.98 -2.87
C -0.49 -1.07 -1.75
C -0.29 -0.00 -0.69
N 1.00 -0.15 0.00
C -1.30 -0.05 0.46
N -2.57 0.54 0.08
C -0.57 0.75 1.53
C 0.87 0.25 1.40
C 1.91 1.27 1.82
O 1.01 -0.91 2.22
H 0.49 -0.01 -3.36
H 1.54 -1.12 -2.48
H 0.36 -1.74 -3.63
H -1.50 -0.96 -2.16
H -0.43 -2.05 -1.27
H -0.39 0.99 -1.15
H 1.39 -1.57 1.64
H 1.74 0.36 -0.46
H -1.38 -1.09 0.79
H -3.06 -0.06 -0.57
H -3.17 0.62 0.90
H -0.95 0.59 2.54
H -0.64 1.81 1.28
H 2.91 0.86 1.64
H 1.82 1.48 2.88
H 1.80 2.20 1.26

Bond lengths, start to saddle to product (Å; atoms in order): N4–H17 1.01, 1.19, 2.21; N4–C8 2.78, 1.57, 1.46; O10–H17 2.66, 1.38, 0.96


C=C[C@@](C)(O)P(C)[C@H](O)Cl → C=CC(C)(O)P(C)C=O.Cl (loss of hydrogen chloride)

Start (Å)
C -1.70 0.61 1.53
C -0.91 1.06 0.55
C -0.59 0.35 -0.72
C -1.67 -0.63 -1.15
O -0.43 1.37 -1.70
P 1.06 -0.56 -0.65
C 0.72 -1.89 0.57
C 2.02 0.58 0.47
O 2.14 1.87 0.00
Cl 3.66 -0.20 0.68
H -1.84 1.19 2.43
H -2.23 -0.33 1.47
H -0.41 2.02 0.66
H -1.37 -1.14 -2.07
H -2.59 -0.08 -1.34
H -1.86 -1.39 -0.40
H -0.22 0.94 -2.54
H 0.13 -2.67 0.10
H 0.19 -1.50 1.45
H 1.67 -2.31 0.89
H 1.61 0.63 1.47
H 2.23 1.85 -0.96

Saddle point (Å), 157 kJ/mol above the start
C -1.81 0.43 1.62
C -1.14 1.02 0.62
C -0.73 0.38 -0.66
C -1.71 -0.66 -1.17
O -0.62 1.46 -1.59
P 1.01 -0.44 -0.67
C 0.80 -1.69 0.65
C 1.76 0.89 0.37
O 2.61 1.73 -0.03
Cl 3.87 -0.68 -0.20
H -2.05 0.99 2.52
H -2.14 -0.60 1.57
H -0.85 2.06 0.71
H -1.35 -1.12 -2.09
H -2.66 -0.17 -1.37
H -1.87 -1.45 -0.44
H -0.30 1.11 -2.43
H 0.14 -2.47 0.27
H 0.37 -1.27 1.56
H 1.78 -2.12 0.86
H 1.32 1.14 1.33
H 3.19 1.23 -0.68

Product (Å), +16 kJ/mol from the start
C -1.56 0.06 1.84
C -1.12 0.86 0.87
C -1.06 0.52 -0.59
C -2.07 -0.53 -1.01
O -1.28 1.76 -1.28
P 0.67 -0.05 -1.09
C 1.03 -1.46 0.00
C 1.61 1.29 -0.26
O 2.65 1.13 0.36
Cl 4.74 -1.18 0.93
H -1.52 0.39 2.87
H -1.96 -0.92 1.65
H -0.74 1.85 1.11
H -2.00 -0.70 -2.09
H -3.07 -0.18 -0.77
H -1.89 -1.48 -0.51
H -1.26 1.58 -2.22
H 0.49 -2.33 -0.35
H 0.76 -1.25 1.04
H 2.10 -1.68 -0.05
H 1.22 2.31 -0.43
H 3.89 -0.23 0.74

Changing bonds at start, saddle and product (Å; atoms numbered as listed): C8–Cl10 1.82, 2.69, 4.16; O9–H22 0.96, 1.01, 1.88; Cl10–H22 2.99, 2.08, 1.29


CN=C=C(C)N(CN)OC → C/N=C\C(C)=N/CN.C=O (loss of formaldehyde)

Start (Å)
C 3.23 0.49 0.48
N 2.16 0.61 -0.50
C 0.99 0.72 -0.16
C -0.26 0.97 0.18
C -0.77 2.38 0.22
N -1.21 -0.02 0.53
C -0.74 -1.32 0.96
N 0.18 -2.01 0.06
O -2.25 -0.12 -0.45
C -1.81 -0.52 -1.74
H 3.68 -0.50 0.38
H 3.99 1.23 0.27
H 2.86 0.62 1.51
H -1.13 2.62 1.22
H -1.61 2.49 -0.47
H 0.01 3.09 -0.06
H -0.23 -1.14 1.90
H -1.65 -1.90 1.16
H -0.28 -2.70 -0.51
H 0.91 -2.48 0.58
H -0.88 -0.02 -2.02
H -2.60 -0.22 -2.43
H -1.67 -1.60 -1.81

Saddle point (Å), 87 kJ/mol above the start
C 3.12 0.53 0.02
N 1.88 0.37 -0.72
C 0.75 0.44 -0.29
C -0.38 0.87 0.43
C -0.80 2.29 0.13
N -1.25 0.11 1.02
C -0.93 -1.24 1.44
N 0.05 -1.90 0.60
O -2.23 -0.69 -0.80
C -1.42 -0.53 -1.83
H 3.75 -0.34 -0.19
H 3.63 1.42 -0.35
H 2.95 0.61 1.09
H -0.89 2.85 1.06
H -1.77 2.27 -0.35
H -0.08 2.80 -0.51
H -0.53 -1.16 2.45
H -1.88 -1.76 1.48
H -0.41 -2.33 -0.19
H 0.55 -2.61 1.11
H -0.42 -0.00 -1.46
H -1.78 0.15 -2.61
H -1.00 -1.45 -2.26

Product (Å), -158 kJ/mol from the start
C 2.68 0.65 0.30
N 1.82 0.39 -0.84
C 0.57 0.60 -0.72
C -0.11 1.25 0.46
C -0.13 2.74 0.37
N -0.62 0.68 1.47
C -0.64 -0.77 1.60
N -0.59 -1.53 0.36
O -2.70 -2.71 -1.63
C -1.95 -2.24 -2.45
H 3.27 -0.24 0.50
H 3.37 1.45 0.03
H 2.15 0.94 1.21
H -0.60 3.16 1.25
H -0.68 3.05 -0.52
H 0.89 3.13 0.27
H 0.18 -1.03 2.27
H -1.56 -1.01 2.14
H -1.41 -2.11 0.23
H 0.24 -2.09 0.27
H -0.06 0.41 -1.59
H -2.21 -2.26 -3.52
H -1.00 -1.79 -2.17

Changing bonds at start, saddle and product (Å; atoms numbered as listed): N6–O9 1.43, 2.22, 5.04; C10–H21 1.09, 1.19, 3.37; C3–H21 2.74, 1.72, 1.09